Easiest reactions found, calculated (electronic energies, gas phase; reactants and products apart; closed-shell steps only)

CC#CC1(O)ON(C)P1
  CC#CC(=O)O.CN=P   barrier 30.8 ± 0.7 kcal/mol, ΔE -37.5 ± 0.6 kcal/mol
  CC#CC(=O)PN(C)O   barrier 39.0 ± 0.6 kcal/mol, ΔE -15.7 ± 0.6 kcal/mol
  CC#CC(=O)/P=[N+](/C)[O-].[H][H]   barrier 49.2 ± 0.6 kcal/mol, ΔE 19.3 ± 0.6 kcal/mol
  CC#C/C(O)=P/N(C)O   barrier 54.6 ± 0.6 kcal/mol, ΔE -11.9 ± 0.7 kcal/mol
  CC#C/C(O)=P\N(C)O   barrier 55.8 ± 0.6 kcal/mol, ΔE -6.7 ± 0.7 kcal/mol

* * *

CCC(=O)CN(C)C#N
  C=C(O)CC.C=NC#N   barrier 61.9 ± 0.6 kcal/mol, ΔE 28.1 ± 0.6 kcal/mol
  C/C=C1/CN(C)C(=N)O1   barrier 66.9 ± 0.6 kcal/mol, ΔE -5.7 ± 0.6 kcal/mol
  CC/C(O)=C/N(C)C#N   barrier 73.1 ± 0.6 kcal/mol, ΔE 7.3 ± 0.6 kcal/mol
  C#N.C=NCC(=O)CC   barrier 88.2 ± 2.1 kcal/mol, ΔE 19.0 ± 0.7 kcal/mol
  CC.CN(C#N)C=C=O   barrier 90.7 ± 0.6 kcal/mol, ΔE 35.6 ± 0.6 kcal/mol
  CCCC(=O)N=C=NC   barrier 101.0 ± 0.7 kcal/mol, ΔE -5.3 ± 0.6 kcal/mol

* * *

C[C@]1(S)C[C@@H]1CBr
  CC(=S)CCCBr   barrier 58.0 ± 0.5 kcal/mol, ΔE -10.7 ± 0.5 kcal/mol
  CC(=S)C(C)CBr   barrier 58.9 ± 0.5 kcal/mol, ΔE -11.6 ± 0.5 kcal/mol
  C=CC(C)(S)CBr   barrier 61.8 ± 2.1 kcal/mol, ΔE -5.5 ± 0.5 kcal/mol
  C=C(S)CCCBr   barrier 64.5 ± 2.1 kcal/mol, ΔE -7.8 ± 0.5 kcal/mol
  CC1=C(CBr)C1.S   barrier 84.4 ± 2.1 kcal/mol, ΔE 42.2 ± 0.5 kcal/mol

* * *

BrCC1C=CN1
  N=C/C=C/CBr   barrier 28.4 ± 0.4 kcal/mol, ΔE -19.9 ± 0.4 kcal/mol
  N=C/C=C\CBr   barrier 31.1 ± 0.4 kcal/mol, ΔE -17.9 ± 0.4 kcal/mol
  Br.C1=N[C@H]2C[C@@H]12   barrier 43.4 ± 0.4 kcal/mol, ΔE 32.0 ± 0.5 kcal/mol
  BrC1C=CNC1   barrier 50.7 ± 0.5 kcal/mol, ΔE -27.8 ± 0.4 kcal/mol
  BrCC1=[NH+][CH-]C1   barrier 54.9 ± 0.4 kcal/mol, ΔE 26.6 ± 0.4 kcal/mol
  Br.C=C1C=CN1   barrier 62.4 ± 0.5 kcal/mol, ΔE 20.1 ± 0.4 kcal/mol
  N/C=C\C=C\Br   barrier 65.3 ± 0.4 kcal/mol, ΔE -18.3 ± 0.4 kcal/mol

* * *

C=C=C(C)C(C)(CN)C(=C)C
  C#C[C@]1(C)C(C)(C)[C@@]1(C)CN   barrier 47.8 ± 0.8 kcal/mol, ΔE 6.5 ± 0.8 kcal/mol
  C=C/C(C)=C(\C)C(=C)C.C=N   barrier 51.2 ± 0.8 kcal/mol, ΔE 7.4 ± 0.8 kcal/mol

* * *

C=C1OC1(F)B(C#CC)CF
  C=C=C(F)OB(C#CC)CF   barrier 33.9 ± 0.8 kcal/mol, ΔE -29.7 ± 0.8 kcal/mol

* * *

CO/C=N/C(N)(F)N=N
  COC/N=C(/N)F.N#N   barrier 17.4 ± 0.7 kcal/mol, ΔE -47.0 ± 0.6 kcal/mol
  CO/C=N/[C-]([NH3+])F.N#N   barrier 28.3 ± 0.7 kcal/mol, ΔE 7.2 ± 0.6 kcal/mol
  CO/C=N/C(N)=[N+]=[N-].F   barrier 30.8 ± 0.6 kcal/mol, ΔE 21.0 ± 0.6 kcal/mol
  CO/C=N/C(=N)N=N.F   barrier 36.5 ± 0.6 kcal/mol, ΔE 14.0 ± 0.7 kcal/mol
  COC(N=N)/N=C(/N)F   barrier 41.2 ± 0.6 kcal/mol, ΔE 4.8 ± 0.6 kcal/mol

* * *

CC(=O)O[C@H](O)C[C@@H](C)N
  CC(=O)O.CC(N)CC=O   barrier 21.5 ± 0.7 kcal/mol, ΔE 13.4 ± 0.7 kcal/mol
  CC(=O)NC(C)CC(O)O   barrier 44.4 ± 0.7 kcal/mol, ΔE -1.2 ± 0.7 kcal/mol
  CC(=O)O.CC(N)/C=C\O   barrier 48.1 ± 0.7 kcal/mol, ΔE 16.6 ± 0.7 kcal/mol
  C.CC(N)CC=O.O=C=O   barrier 82.7 ± 0.7 kcal/mol, ΔE 6.6 ± 0.7 kcal/mol

* * *

C/N=C/C1NS1.CBN1CC1
  C/N=C/C(N)SB(C)N1CC1   barrier 50.5 ± 2.1 kcal/mol, ΔE -56.6 ± 0.8 kcal/mol

* * *

C[C@H]1ON[C@@H](C)[C@@H](C)O1
  CC(=N)[C@@H](C)O[C@@H](C)O   barrier 60.5 ± 2.1 kcal/mol, ΔE -28.5 ± 0.6 kcal/mol
  CC(=O)O[C@H](C)[C@H](C)N   barrier 61.1 ± 2.1 kcal/mol, ΔE -47.8 ± 0.6 kcal/mol

* * *

BN/C(=N/CO)C(C)=S
  BNC1=NCOC1(C)S   barrier 20.2 ± 0.6 kcal/mol, ΔE -16.6 ± 0.7 kcal/mol
  BN/C(=N/C=O)C(C)S   barrier 27.6 ± 0.6 kcal/mol, ΔE -17.3 ± 0.6 kcal/mol
  B/N=C(/NCO)C(C)=S   barrier 42.3 ± 0.6 kcal/mol, ΔE 2.3 ± 0.6 kcal/mol
  BN/C(N=C)=C(\C)SO   barrier 44.5 ± 0.6 kcal/mol, ΔE 10.8 ± 0.7 kcal/mol
  B/N=C(\NCO)C(C)=S   barrier 45.4 ± 0.7 kcal/mol, ΔE -3.2 ± 0.6 kcal/mol

* * *

C=C(CO)CN(C)OC
  C=C(C)CO.C=NOC   barrier 50.4 ± 0.7 kcal/mol, ΔE 8.6 ± 0.6 kcal/mol
  C=C(/C=N\C)CO.CO   barrier 62.3 ± 0.6 kcal/mol, ΔE -14.7 ± 0.6 kcal/mol
  CON(C)CC1(C)CO1   barrier 67.8 ± 0.6 kcal/mol, ΔE 6.9 ± 0.6 kcal/mol